[R]C=O with phenol (addition): calculated barriers for 7 substituents R (gas phase, electronic energies; relative to separate molecules; lowest routes found; ±2 kJ/mol)

R = methoxymethyl: COCC=O.Oc1ccccc1 → COC[C@@H](O)[C@H]1C=CC=CC1=O

barrier, reaction energy (kJ/mol)
- formyl  75  -14
- acetyl  78  -7
- H  84  -11
- methoxymethyl  91  3
- isopropyl  106  10
- mercapto  122  40
- hydroxy  135  62